Computed reactions and their energies (gas phase, no zero-point energy; relative to separate molecules; closed-shell steps only; machine-learned potential, ±0.6 kcal/mol)

O=C1CNS1.O[SiH]1COC1
- O=C1CNC[SiH](O)COS1: reaction energy -32 kcal/mol


B[Si]1(C)CC1=C
- B[SiH](C)CC#C: reaction energy -2 kcal/mol